Calculated relative energies of isomers, kJ/mol (gas phase, no zero-point energy; best shapes found; from a machine-learned potential)

N/C=C(\[SiH3])CS  0
N=CC([SiH3])CS  4 ± 2
NCC1([SiH3])CS1  6 ± 2
C=C([SiH3])C(N)S  27 ± 2

---

OC1(C=S)C=CCO1  0
O=C(C=S)/C=C\CO  24 ± 2
O[C@@]12OC=C[C@@H]1[C@@H]2S  42 ± 2
S[C@@H]1O[C@@]12C=CCO2  52 ± 2
OC1(C[S-])C=CC=[O+]1  141 ± 9

---

O=C(Cl)NCCF  0
FC1(Cl)NCCO1  59 ± 2
OCC/N=C(\F)Cl  112 ± 2
C/C=[NH+]\C([O-])(F)Cl  120 ± 2

---

C=C1C(=O)N(C)C1(C)Cl  0
C=N/C(C)=C(/C)C(=O)Cl  23 ± 3
C=NC(C)(Cl)C(C)=C=O  59 ± 3
C[C@]1(Cl)N2CC(=O)[C@]21C  102 ± 3
CC#COC/N=C(/C)Cl  191 ± 3

---

CCN(CO)C(=O)O  0
CCNCOC(=O)O  21 ± 2
CCN1COC1(O)O  141 ± 2

---

CC1(C)C(F)=CCC1O  0
C[C@@]12C[C@]1(F)CC[C@H]2O  28 ± 3
CC(C)/C(F)=C\CC=O  32 ± 3
C/C=C(/F)C(C)(C)C=O  35 ± 3
C=CC(F)C(C)(C)C=O  36 ± 3

---

C=CP(C)C(BBr)OC  0
C/[O+]=C(\[BH2-]Br)C1CP1C  24 ± 3
C=CP(C)/C([BH2-]Br)=[O+]/C  59 ± 3
C/[O+]=C(\[BH2-]Br)C/C=P/C  65 ± 3

---

C/C=N\C=C=CC=N  0
C/C=N\C#CCC=N  10 ± 2
C/C=N\C#C/C=N/C  26 ± 2
C=NCC#C/N=C\C  48 ± 2
C/C=N\C#CC1CN1  75 ± 2
C=[NH+][CH-]C#C/N=C\C  118 ± 3
CCN=C=C1C2CN12  182 ± 2

---

CCC1COCC1=O  0
C=C(CC)C(=O)CO  17 ± 1
CCC1=C(O)COC1  46 ± 1
CCC1(C=O)COC1  98 ± 1

---

C=C(C)C1(Br)CC1  0
C=C(CBr)C1CC1  2 ± 2
C/C=C/C1(Br)CC1  4 ± 2
C=CCC1(Br)CC1  13 ± 2
BrC1(C2CC2)CC1  35 ± 2
Br[C@@H]1C[C@@H]1C1CC1  46 ± 2